Substituent effects on [R]CC(=O)N=[N+]=[N-] ([1,3] hydrogen shift), computed (gas phase, no zero-point energy; closed-shell steps only; lowest routes found; ±2 kJ/mol)

R = acetoxy: CC(=O)OCC(=O)N=[N+]=[N-] → CC(=O)O/C=C(/O)N=[N+]=[N-]

R,barrier relative to R = H / kJ/mol,reaction energy / kJ/mol
bromo,-14,88
dimethylamino,-8,90
difluoromethyl,-7,82
trifluoromethoxy,-5,90
acetoxy,-1,98
fluoro,0,94
H,0,90
amino,0,85
(R = H: 307 kJ/mol)